Isomers, calculated energies in kcal/mol (electronic energies, gas phase; best shapes found; ±0.6 kcal/mol)

C/C=C1/CPCC1=O < O=C1CPCC12CC2 < C1CC2=C(CPC2)O1
0.0, 5.0, 6.9